Loss of nitrogen: 6 computed examples (gas phase, electronic energies; products apart; ±3 kJ/mol)

(reaction energy, barrier; kJ/mol)
- C=CC(=C)C(C=C)N=N → C=C/C=C(\C)C=C.N#N: -258, 48
- c1nnns1 → N#CS.N#N: -177, 106
- CO/C=N/C(N)(F)N=N → CO/C=N/[C-]([NH3+])F.N#N: 30, 118
- CO/C=N/C(N)(F)N=N → COC/N=C(/N)F.N#N: -196, 73
- C=CC(=C)C(C=C)N=N → C=CC(=C)/C=C/C.N#N: -240, 43
- C=CC(=C)C(C=C)N=N → C=CC(=C)/C=C\C.N#N: -236, 53